[R]C#N with formaldehyde oxide ([3+2] cycloaddition): computed barriers against R (electronic energies, gas phase; relative to separate molecules; lowest routes found; ±0.6 kcal/mol)

R = carbamoyl: C=[O+][O-].N#CC(N)=O → NC(=O)C1=NCOO1

| R | barrier relative to R = H (kcal/mol) | reaction energy (kcal/mol) |
|---|---|---|
| carbamoyl | -5.2 | -59.1 |
| trifluoromethoxy | -2.8 | -69.0 |
| cyclobutyl | -1.2 | -55.7 |
| isopropyl | -1.2 | -55.8 |
| H | 0.0 | -56.0 |
(R = H: -2.2 kcal/mol)